Easiest reactions found, calculated (gas phase, electronic energies; products apart; machine-learned potential, ±0.02 eV)

# CO[C@@]1(O)[BH2-][NH2+][C@@H]1C
* CC1[NH2+][BH2-]C1=O.CO, activation energy 1.92 eV   energy change 0.50 eV
* COC1=C(C)[NH2+][BH2-]1.O, activation energy 3.68 eV   energy change 0.74 eV

* * *

# C[Si](C)(C)C(O)C=N
* C[Si](C)(C)N/C=C\O, activation energy 1.95 eV   energy change -0.62 eV
* C=[Si](C)C.N/C=C\O, activation energy 2.72 eV   energy change 2.30 eV
* C.C[Si]1(C)OC1C=N, activation energy 2.92 eV   energy change 0.60 eV
* CC(C=N)[Si](C)(C)O, activation energy 3.18 eV   energy change -1.56 eV
* C[Si](C)(C)C=C=N.O, activation energy 3.74 eV   energy change 0.45 eV
* C#N.C[Si](C)(C)CO, activation energy 4.09 eV   energy change 0.67 eV
* C=N.C[Si](C)(C)C=O, activation energy 4.28 eV   energy change 1.22 eV

* * *

# O[C@@H]1C[C@H](C2CC2)SO1
* O=CCC(SO)C1CC1, activation energy 1.97 eV   energy change 0.22 eV
* OC(O)CC(=S)C1CC1, activation energy 3.24 eV   energy change -0.40 eV
* CC(SOC=O)C1CC1, activation energy 3.83 eV   energy change -0.14 eV